Isomers, calculated energies in kcal/mol (gas phase, electronic energies; best shapes found; ±0.5 kcal/mol)

NC(=S)CCNO < N/C(S)=C\CNO < [NH3+]/C([S-])=C\CNO
0.0, 16.4, 34.2

C/N=C(\C1=NC1)C(Br)C=O < C=C1/C(=N\C)C(Br)=CN1O < C=NC1=C(C)N2O[C@H]2[C@@H]1Br < C=C1/C(=N\C)[C@@H](Br)[C@@H]2ON12 < C=N[C@@]12C[C@@H]1N1O[C@H]1[C@@H]2Br
0.0, 4.3, 8.9, 10.7, 21.0

C=C/C(Cl)=C/O < C=C(O)C(=C)Cl < CC1=C(Cl)CO1 < C=C=C(Cl)CO < OCC#CCCl < OCC1=C(Cl)C1
0.0, 2.2, 19.3, 22.6, 24.7, 43.0

CN(N)C(=O)Br < CO/C(Br)=N/N < CN1NC1(O)Br
0.0, 19.3, 33.2

C=CC(O)(C(=C)O)/C(O)=C/C < C=C(O)[C@@]1(O)/C(=C/C)O[C@@H]1C < C=C1O[C@@]2(CC)O[C@H](C)[C@@]12O
0.0, 3.6, 6.7

C=C(C)/C=C(\C)CBr < C=C(C=C(C)C)CBr < CC(C)=CC1(Br)CC1
0.0, 0.4, 9.2